Computed activation energies (electronic energies, gas phase; relative to separate molecules; closed-shell steps only; machine-learned potential)

reaction, barrier (kcal/mol)
NC1(N)CCSC1=C=O>>N=C(N)CCSC#CO  34.1 ± 0.6
NC1(N)CCSC1=C=O>>N=C(N)CCSC=C=O  41.1 ± 0.7
NC1(N)CCSC1=C=O>>N.N=C1CCSC1=C=O  55.5 ± 0.6
NC1(N)CCSC1=C=O>>C=CC(N)(N)C(=S)C=O  74.5 ± 0.6
NC1(N)CCSC1=C=O>>N[C@]12CCS[C@@H]1C(=O)N2  76.2 ± 0.6
C1SCC12NO2.CC(C)C(F)P>>CC(C)C(F)[PH2]1NC2(CSC2)O1  52.3 ± 2.2
O=C(O)CC(=O)Cl.[CH2-][S+](C)C>>C[S+](C)C.O=C([O-])CC(=O)Cl  -11.4 ± 0.8
C=NC(O)=C=C=O>>O=C=C1CN=C1O  28.6 ± 0.5
C=NC(O)=C=C=O>>C=NC(=O)C=C=O  31.7 ± 0.5
C=NC(O)=C=C=O>>C=[NH+]C(=O)C#C[O-]  33.2 ± 0.5
C=NC(O)=C=C=O>>C=NC(=O)C#CO  50.9 ± 0.5
C=NC(O)=C=C=O>>C#N.O=CC#CO  54.5 ± 0.5
CN/C=C\CF.O=C1CCC1=S>>CN[C@H](/C=C/F)[C@]1(O)CCC1=S  32.6 ± 0.9
CN/C=C\CF.O=C1CCC1=S>>CN[C@H](/C=C\F)O[C@@H]1CCC1=S  33.6 ± 0.8
C=C1OC=C1C(C)N>>C=C=C(C=O)C(C)N  28.0 ± 0.6
CC[C@H](C)C1=N[C@@H]1N>>CCC(C)C(=N)C=N  29.8 ± 2.1
CC[C@H](C)C1=N[C@@H]1N>>C=CCC.N#CCN  50.4 ± 0.6
CC[C@H](C)C1=N[C@@H]1N>>CC/C(C)=C1C=N/1.N  60.4 ± 0.6
CC[C@H](C)C1=N[C@@H]1N>>CC[C@@]1(C)C(=N)[C@@H]1N  72.3 ± 2.1
C/C(N)=C(/C)Cl.C=NC(=N)Cl>>C/C(Cl)=C(/C)NC/N=C(\N)Cl  2.9 ± 0.8
C/C(N)=C(/C)Cl.C=NC(=N)Cl>>C[C@]1(Cl)CN=C(Cl)N[C@]1(C)N  3.0 ± 0.8
C/C(N)=C(/C)Cl.C=NC(=N)Cl>>C=N[C@](N)(Cl)[C@](C)(Cl)C(=C)N  31.9 ± 0.8
C/C(N)=C(/C)Cl.C=NC(=N)Cl>>C=C(N)C(C)(Cl)N(C)C(=N)Cl  35.4 ± 0.8
C/C(N)=C(/C)Cl.C=NC(=N)Cl>>C/C(Cl)=C(\N)CC/N=C(\N)Cl  38.4 ± 0.8
ON1CCC1Cl.[C-]#[N+]NC=O>>N#CON1CCC1Cl.N=CO  25.9 ± 0.8
CC1=C(F)CS[C@H]1[C@@H]1NS1>>CC1=C(F)CSC1/C=[NH+]\[S-]  28.6 ± 0.7
CC1=C(F)CS[C@H]1[C@@H]1NS1>>C1NS1.Cc1cscc1F  77.5 ± 0.7
CC1CC(=O)/C1=C\O>>CC1CC(O)=C1C=O  10.3 ± 0.3
CCOC(=O)N(C)C=O>>C=C.CN(C=O)C(=O)O  51.1 ± 0.6
CCOC(=O)N(C)C=O>>CCO/C=N/C.O=C=O  70.8 ± 0.6
CCOC(=O)N(C)C=O>>CCO/C(=N\C=O)OC  85.0 ± 0.6
CCOC(=O)N(C)C=O>>C=NC(=O)OCC.C=O  91.5 ± 0.6
CCOC(=O)N(C)C=O>>CC=O.CN([C]O)C=O  97.5 ± 0.7
CCOC(=O)N(C)C=O>>C.CCOC(=O)N=C=O  100.8 ± 0.6
CCOC(=O)N(C)C=O>>C=O.CC(=O)N(C)C=O  111.5 ± 0.6
CCOC(=O)N(C)C=O>>C=NC(=O)OCC.[CH]O  113.9 ± 0.7